Lowest calculated barriers found (gas phase, no zero-point energy; reactants and products apart; closed-shell steps only; machine-learned potential)

Reactions of C/C(C=C=C1CCO1)=C/F
1. CC1=C/C(=C2/CCO2)C1F; barrier 198 ± 3 kJ/mol   ΔE = -28 ± 3 kJ/mol
2. C#CC1CCO1.C=C=CF; barrier 322 ± 3 kJ/mol   ΔE = 216 ± 3 kJ/mol
3. C/C(C=C=C=CCO)=C/F; barrier 398 ± 3 kJ/mol   ΔE = -11 ± 3 kJ/mol

Reactions of C/N=C1/SC1=S.CCN(N)CCl
1. CCN(CCl)NC(=S)/C(S)=N\C; barrier 75 ± 4 kJ/mol   ΔE = -168 ± 4 kJ/mol
2. CCN(CCl)NSC1S/C1=N/C; barrier 169 ± 4 kJ/mol   ΔE = -49 ± 4 kJ/mol
3. CCN(N)C(Cl)N(C)C([S-])=C=[SH+]; barrier 228 ± 4 kJ/mol   ΔE = 57 ± 4 kJ/mol
4. CCN([NH3+])C(Cl)SC1=C([N-]C)S1; barrier 278 ± 4 kJ/mol   ΔE = 114 ± 4 kJ/mol

Reactions of C1OC2OCN1O2
1. C=[N+]([O-])COC=O; barrier 140 ± 2 kJ/mol   ΔE = 11 ± 2 kJ/mol
2. O=CNCOC=O; barrier 206 ± 2 kJ/mol   ΔE = -254 ± 2 kJ/mol
3. OCN1CO[C]O1; barrier 267 ± 2 kJ/mol   ΔE = 103 ± 2 kJ/mol
4. O=CO/C=N\CO; barrier 291 ± 3 kJ/mol   ΔE = -157 ± 2 kJ/mol

Reactions of C[C@]1(Cl)CNB[C@H]1N
1. CC1=CNBC1N.Cl; barrier 200 ± 2 kJ/mol   ΔE = 83 ± 2 kJ/mol
2. B=NCC(C)(Cl)CN; barrier 383 ± 2 kJ/mol   ΔE = 92 ± 2 kJ/mol
3. CC(Cl)CNBC=N; barrier 407 ± 3 kJ/mol   ΔE = 54 ± 2 kJ/mol
4. CC(C)(Cl)C(N)B=N; barrier 409 ± 2 kJ/mol   ΔE = 47 ± 2 kJ/mol
5. C=NB[C@@H](N)[C@@H](C)Cl; barrier 504 ± 2 kJ/mol   ΔE = 105 ± 2 kJ/mol

Reactions of C[C@H](NN)[C@](C)(F)S
1. CC(=S)C(C)NN.F; barrier 188 ± 2 kJ/mol   ΔE = 45 ± 2 kJ/mol
2. C/C(F)=C(/C)NN.S; barrier 286 ± 2 kJ/mol   ΔE = 85 ± 2 kJ/mol
3. C.CC(NN)C(F)=S; barrier 396 ± 9 kJ/mol   ΔE = 74 ± 2 kJ/mol

Reactions of C[C@]12C[C@H]1[C@@H]2[BH2-][O+]1C=C(F)[C@@H]1N
1. C[C@]12C[C@H]1[C@@H]2[BH2-]O/C=C(/F)C=[NH2+]; barrier 39 ± 4 kJ/mol   ΔE = -137 ± 4 kJ/mol
2. C=C(F)[C@H](N)OB[C@H]1[C@@H]2C[C@]12C; barrier 201 ± 4 kJ/mol   ΔE = -271 ± 4 kJ/mol